Easiest reactions found, calculated (gas phase, no zero-point energy; products apart; from a machine-learned potential, ±0.03 eV)

Start: CCC(=O)[C@@H](C)[C@H](C)N=N

| product | barrier (eV) | reaction energy (eV) |
|---|---|---|
| CC[C@@]1(O)NN=C(C)[C@@H]1C | 1.63 | -0.69 |
| C/C=N/N.C=CC(=O)CC | 2.18 | 0.91 |
| CCC(=O)C(C)/C(C)=N/N | 3.08 | -0.27 |